Calculated start, saddle point and product (electronic energies, gas phase; machine-learned potential, ±0.9 kcal/mol)

OCC/C(=C/CCl)C1CC1 → C=CC(CCO)=C1CC1.Cl (loss of hydrogen chloride)

Start (Å)
C -1.77 1.33 1.27
C -1.02 0.46 2.23
C -1.26 -0.01 0.82
C -0.11 -0.14 -0.13
C 0.56 -1.30 -0.23
C 0.20 1.05 -1.00
C 1.25 0.86 -2.08
O 2.52 0.73 -1.46
C 0.26 -2.49 0.61
Cl -0.76 -3.68 -0.29
H -1.27 2.22 0.91
H -2.84 1.44 1.40
H -0.01 0.75 2.49
H -1.58 -0.02 3.03
H -2.01 -0.78 0.71
H 1.37 -1.40 -0.94
H 0.51 1.89 -0.37
H -0.73 1.36 -1.48
H 1.23 1.73 -2.74
H 1.01 -0.03 -2.67
H 3.19 0.71 -2.15
H -0.30 -2.23 1.51
H 1.16 -3.03 0.88

Saddle point (Å), 43.3 kcal/mol above the start
C -1.79 1.15 1.33
C -1.12 0.19 2.29
C -1.01 0.01 0.80
C 0.11 -0.00 -0.05
C 0.94 -1.15 -0.06
C 0.22 1.07 -1.08
C 1.17 0.83 -2.24
O 2.50 0.87 -1.74
C 0.72 -2.18 0.80
Cl -2.15 -2.69 0.37
H -1.37 2.15 1.24
H -2.87 1.10 1.26
H -0.24 0.54 2.81
H -1.74 -0.51 2.82
H -1.60 -1.00 0.52
H 1.69 -1.25 -0.84
H 0.53 1.99 -0.57
H -0.78 1.27 -1.46
H 1.01 1.61 -2.99
H 0.95 -0.14 -2.71
H 3.10 0.77 -2.48
H 0.06 -2.09 1.65
H 1.24 -3.12 0.68

Product (Å), +21.8 kcal/mol from the start
C -1.47 1.39 1.69
C -0.84 0.26 2.52
C -0.50 0.45 1.11
C 0.20 0.08 0.04
C 1.11 -1.08 0.08
C 0.02 0.86 -1.25
C 0.89 0.44 -2.41
O 2.23 0.80 -2.11
C 0.93 -2.15 0.86
Cl -2.91 -1.63 -0.12
H -1.14 2.40 1.89
H -2.51 1.29 1.42
H -0.10 0.54 3.27
H -1.48 -0.56 2.80
H -1.79 -1.02 0.11
H 1.97 -1.03 -0.57
H 0.19 1.92 -1.06
H -1.03 0.77 -1.56
H 0.55 0.94 -3.31
H 0.80 -0.64 -2.57
H 2.78 0.58 -2.87
H 0.07 -2.25 1.51
H 1.65 -2.96 0.86

Bond lengths, start to saddle to product (Å; atoms in order): C3–H15 1.08, 1.20, 2.20; C9–Cl10 1.81, 2.95, 4.00; Cl10–H15 3.31, 1.79, 1.29


N/C=C\C=C/c1ccc(C(F)(F)F)cc1 → N[C@@H]1C=CC=C2C=CC(C(F)(F)F)=C[C@H]21 (ring closure (ring of 6))

Start (Å)
C 0.66 1.57 -0.59
C 1.28 1.10 -1.69
C 1.24 -0.24 -2.23
C 2.03 -0.67 -3.23
N 3.01 0.07 -3.88
C -0.13 0.81 0.38
C -1.21 1.44 1.01
C -1.99 0.77 1.94
C -1.69 -0.55 2.27
C -2.54 -1.25 3.28
F -2.17 -2.52 3.48
F -2.51 -0.64 4.47
F -3.83 -1.28 2.91
C -0.60 -1.19 1.68
C 0.17 -0.51 0.74
H 0.70 2.64 -0.41
H 1.82 1.84 -2.28
H 0.51 -0.94 -1.85
H 1.89 -1.67 -3.63
H 3.40 0.84 -3.36
H 3.71 -0.47 -4.36
H -1.45 2.46 0.76
H -2.83 1.26 2.41
H -0.36 -2.20 1.95
H 1.03 -0.99 0.31

Saddle point (Å), 46.6 kcal/mol above the start
C 0.34 2.02 -1.11
C 0.43 1.47 -2.40
C 0.46 0.11 -2.66
C 1.08 -0.85 -1.81
N 2.49 -0.87 -1.80
C 0.12 1.22 0.02
C -0.84 1.64 0.98
C -1.41 0.74 1.84
C -1.00 -0.63 1.81
C -1.70 -1.58 2.73
F -1.17 -2.81 2.70
F -1.64 -1.16 4.01
F -3.00 -1.70 2.43
C 0.03 -1.03 1.02
C 0.66 -0.12 0.11
H 0.06 3.06 -1.05
H 0.15 2.13 -3.21
H -0.13 -0.26 -3.50
H 0.67 -1.85 -1.83
H 2.89 0.05 -1.87
H 2.89 -1.38 -1.03
H -1.18 2.66 0.97
H -2.20 1.05 2.52
H 0.40 -2.05 1.10
H 1.74 -0.17 0.11

Product (Å), +12.7 kcal/mol from the start
C -0.33 2.03 -1.41
C 0.44 1.63 -2.57
C 0.92 0.38 -2.67
C 0.65 -0.65 -1.60
N 1.65 -1.70 -1.68
C -0.34 1.27 -0.29
C -1.12 1.63 0.88
C -1.25 0.78 1.92
C -0.63 -0.54 1.87
C -0.94 -1.47 2.99
F -0.44 -2.70 2.81
F -0.45 -1.01 4.16
F -2.27 -1.61 3.17
C 0.18 -0.90 0.87
C 0.55 0.04 -0.23
H -0.89 2.96 -1.43
H 0.58 2.33 -3.37
H 1.44 0.03 -3.55
H -0.32 -1.12 -1.82
H 2.56 -1.35 -1.40
H 1.43 -2.48 -1.08
H -1.62 2.58 0.88
H -1.85 1.05 2.78
H 0.62 -1.89 0.87
H 1.57 0.41 -0.01

Changing bonds at start, saddle and product (Å; atoms numbered as listed): C4–C15 4.39, 2.10, 1.54